Computed barriers and reaction energies (gas phase, no zero-point energy; products apart; ±0.8 kcal/mol)

N/C=C1/CCC(=O)C1[P:1]([NH2:2])[OH:3] → N/C=C1/CCC(=O)C1[P:1]=[NH:2].[OH2:3] (loss of water): broken P1–O3, N2–H4; formed O3–H4; ΔE +40.5 kcal/mol, Ea = 48.3 kcal/mol

N/C=C1/CCC(=O)[CH:1]1[P:2](N)[OH:3] → N/C=C1/CCC(=O)[CH2:1]1.N[P:2]=[O:3] (fragmentation): broken C1–P2, O3–H4; formed C1–H4; ΔE +10.9 kcal/mol, Ea = 59.4 kcal/mol

NP(O)C1C(=O)CC/[C:2]1=C/[NH2:1] → NP(O)[C@@H]1C(=O)CC[C@@H:2]1C=[NH:1] ([1,3] hydrogen shift): broken N1–H3; formed C2–H3; ΔE +1.0 kcal/mol, Ea = 69.5 kcal/mol

N/C=C1/CCC(=[O:1])[CH:2]1P(N)O → N/C=C1/CCC([OH:1])=[C:2]1P(N)O ([1,3] hydrogen shift): broken C2–H3; formed O1–H3; ΔE +7.7 kcal/mol, Ea = 74.0 kcal/mol

C[C@@]12C[C@@H]1O[C@@H](F)[C@:1]2([OH:2])[Br:3] → C[C@@]12C[C@@H]1O[C@@H](F)[C:1]2=[O:2].[BrH:3] (loss of hydrogen bromide): broken C1–Br3, O2–H4; formed Br3–H4; ΔE +9.9 kcal/mol, Ea = 27.8 kcal/mol

C[C@@]12C[C@@H]1O[C@@H:1](F)[C@:2]2(O)[Br:3] → C[C@@]12C[C@@H]1O[C:1](F)=[C:2]2O.[BrH:3] (loss of hydrogen bromide): broken C1–H4, C2–Br3; formed Br3–H4; ΔE +27.9 kcal/mol, Ea = 43.6 kcal/mol

C[C@]12[C@@](O)(Br)[C@H](F)[O:3][C@H:2]1[CH2:1]2 → CC1([C@@](O)(Br)[C@H](F)[OH:3])[CH:1]=[CH:2]1 (rearrangement): broken C1–H4, C2–O3; formed O3–H4; ΔE +28.0 kcal/mol, Ea = 84.4 kcal/mol

C[C@@:1]12C[C@@H:2]1O[C@@H](F)[C@@:3]2(Br)[OH:4] → C[C:1]1=[C:3](Br)[C@H](F)O[C@H:2]([OH:4])C1 (rearrangement): broken C1–C2, C3–O4; formed C2–O4; ΔE -17.2 kcal/mol, Ea = 87.8 kcal/mol